Easiest calculated reactions found for O=S(=O)(Cl)Cc1ccccc1, by partner (gas phase, no zero-point energy; reactants and products apart; closed-shell steps only; from a machine-learned potential, ±0.9 kcal/mol)

| partner | products | barrier (kcal/mol) | reaction energy (kcal/mol) |
|---|---|---|---|
| methylamine | CNS(=O)(=O)Cc1ccccc1.Cl | 21.9 | -9.1 |
| methyl vinyl ether | CO[C@@H]1C[C@@H]2C=C[C@H]1C(CS(=O)(=O)Cl)=C2 | 38.4 | +1.6 |
| hydrogen fluoride | Cl.O=S(=O)(F)Cc1ccccc1 | 43.2 | -4.9 |
| water | O=S(O)(O)(Cl)Cc1ccccc1 | 44.4 | +33.2 |
| hydrogen chloride | ClCc1ccccc1.O=S(O)Cl | 48.1 | +5.7 |
| 1,3-butadiene | C=CCCOS(=O)(Cl)=Cc1ccccc1 | 62.1 | +30.2 |